Reactions found by calculation (gas phase, electronic energies; reactants and products apart; closed-shell steps only)

C[SiH:1](C)[C:2](C)(C)[CH2:3][OH:4]>>C[C:2](C)=[CH2:3].C[SiH:1](C)[OH:4]
broken Si1-C2, C3-O4; formed Si1-O4
ΔE = -68 ± 2 kJ/mol   activation energy 183 ± 2 kJ/mol

C[SiH:1](C)[C:2](C)(C)C[OH:3]>>C[SiH:1](C)[O:3]C[CH:2](C)C
broken Si1-C2, O3-H4; formed Si1-O3, C2-H4
ΔE = -114 ± 2 kJ/mol   activation energy 357 ± 2 kJ/mol

C[SiH](C)[C:1](C)(C)[CH2:2][OH:3]>>C[SiH](C)[CH:1](C)C.[CH2:2]=[O:3]
broken C1-C2, O3-H4; formed C1-H4
ΔE = +84 ± 2 kJ/mol   activation energy 361 ± 2 kJ/mol

C[SiH:1]([CH3:2])[C:3](C)(C)CO>>C[CH:3](C)CO.C[SiH:1]=[CH2:2]
broken Si1-C3, C2-H4; formed C3-H4
ΔE = +212 ± 2 kJ/mol   activation energy 394 ± 2 kJ/mol


COC#C[C@H:1]1[NH:2][C@H:3]2CC[N:4]12>>COC#C/[CH:1]=[N:4]\CC[CH:3]=[NH:2]
broken C1-N2, C3-N4
ΔE = -121 ± 3 kJ/mol   activation energy 125 ± 9 kJ/mol

COC#C[C@H:1]1[NH:2][C@H:3]2CC[N:4]12>>C1C[N:4]=[CH:3]1.COC#C[CH:1]=[NH:2]
broken C1-N4, N2-C3
ΔE = +9 ± 3 kJ/mol   activation energy 206 ± 3 kJ/mol

COC#C[C@H]1N[C@H:1]2[CH2:2][CH2:3][N:4]12>>COC#CC1N[CH:1]=[N:4]1.[CH2:2]=[CH2:3]
broken C1-C2, C3-N4
ΔE = +35 ± 3 kJ/mol   activation energy 258 ± 3 kJ/mol

CO[C:1]#C[C@H:2]1N[C@H]2[CH2:3][CH2:4][N:5]21>>CO[C:1]1=C=[CH:2]NC([N:5]=[CH2:4])[CH2:3]1
broken C2-N5, C3-C4; formed C1-C3
ΔE = -141 ± 3 kJ/mol   activation energy 291 ± 9 kJ/mol

CO[C:1]#[C:2][C@@H]1N2CC[C@@H]2[NH:3]1>>CO/[CH:1]=[C:2]1\[C@@H]2N3CC[C@@H]3[N:3]21
broken N3-H4; formed C1-H4, C2-N3
ΔE = +21 ± 3 kJ/mol   activation energy 349 ± 3 kJ/mol


C/C=C(\N=O)[OH:3].CC[CH2:1][C:2](=N)Br>>C/C=C(\N=O)[O:3][C:2](=N)Br.CC[CH3:1]
broken C1-C2, O3-H4; formed C1-H4, C2-O3
ΔE = +59 ± 4 kJ/mol   activation energy 407 ± 4 kJ/mol


C#C[C:1]1=C(C)[C:2]1(N)[OH:3]>>C#C/[CH:1]=C(\C)[C:2](N)=[O:3]
broken C1-C2, O3-H4; formed C1-H4
ΔE = -226 ± 2 kJ/mol   activation energy 73 ± 2 kJ/mol

C#CC1=[C:1](C)[C:2]1(N)[OH:3]>>C#C/C(=[CH:1]\C)[C:2](N)=[O:3]
broken C1-C2, O3-H4; formed C1-H4
ΔE = -232 ± 2 kJ/mol   activation energy 96 ± 2 kJ/mol


C[C@:1]1([C@@H](F)S)[NH:2]CC[N:3]=N[O:4]1>>C/[C:1](C(F)S)=[N:2]/CC[NH:3]N=[O:4]
broken C1-O4, N2-H5; formed N3-H5
ΔE = -5 ± 3 kJ/mol   activation energy 155 ± 3 kJ/mol

C[C@]1([C@@H:1]([F:2])[SH:3])NCCN=NO1>>CC1([CH:1]=[S:3])NCCN=NO1.[FH:2]
broken C1-F2, S3-H4; formed F2-H4
ΔE = +43 ± 3 kJ/mol   activation energy 196 ± 3 kJ/mol


C[C:1](Cl)(C=[S:2])[O:3]C([SiH3])=[NH:4]>>C/[C:1](Cl)=C\[S:2][NH:4]C([SiH3])=[O:3]
broken C1-O3; formed S2-N4
ΔE = -40 ± 3 kJ/mol   activation energy 127 ± 3 kJ/mol

C[C:1](Cl)(C=[S:2])[O:3]C([SiH3])=[NH:4]>>C/[C:1](Cl)=C/[S:2][NH:4]C([SiH3])=[O:3]
broken C1-O3; formed S2-N4
ΔE = -38 ± 3 kJ/mol   activation energy 128 ± 3 kJ/mol

CC(Cl)(C=S)[O:1][C:2](=N)[SiH3:3]>>CC(Cl)(C=S)[O:1][SiH3:3].[NH+]#[C-:2]
broken O1-C2, C2-Si3; formed O1-Si3
ΔE = -1 ± 3 kJ/mol   activation energy 156 ± 3 kJ/mol

N=C([SiH3])O[C:2](C=S)([CH3:1])[Cl:3]>>N=C([SiH3])O[C:2](C=S)=[CH2:1].[ClH:3]
broken C1-H4, C2-Cl3; formed Cl3-H4
ΔE = +63 ± 3 kJ/mol   activation energy 199 ± 3 kJ/mol

[SiH3]C([O:3][C:2](Cl)(C=S)[CH3:1])=[NH:4]>>S=C[C:2](Cl)=[CH2:1].[SiH3]C(=[O:3])[NH2:4]
broken C1-H5, C2-O3; formed N4-H5
ΔE = +11 ± 3 kJ/mol   activation energy 203 ± 3 kJ/mol